Lowest calculated barriers found (gas phase, no zero-point energy; products in contact; closed-shell steps only; from a machine-learned potential, ±3 kJ/mol)

Start: COP(=O)([O-])OCc1ccc(N)cc1
1. CO[PH](=O)[O-].Nc1ccc(C=O)cc1; ΔE = 104 kJ/mol, activation energy 320 kJ/mol

Start: COP(=O)([O-])OCC#N
1. N#CCOP1([O-])(O)CO1; ΔE = 226 kJ/mol, activation energy 250 kJ/mol
2. CO[PH](=O)[O-].N#CC=O; ΔE = 157 kJ/mol, activation energy 294 kJ/mol
3. C=C=NOP(=O)([O-])OC; ΔE = 276 kJ/mol, activation energy 367 kJ/mol